Easiest reactions found, calculated (gas phase, electronic energies; products apart; from a machine-learned potential, ±1.2 kJ/mol)

Start: C=C=CCC(=O)O
1. C=CC=C.O=C=O; activation energy 187 kJ/mol, ΔE = -79 kJ/mol
2. CC1=CCC(=O)O1; activation energy 244 kJ/mol, ΔE = -104 kJ/mol
3. C#CC1CC1(O)O; activation energy 245 kJ/mol, ΔE = 152 kJ/mol
4. C#CCOC(=C)O; activation energy 262 kJ/mol, ΔE = 159 kJ/mol
5. C=C1C=CC(O)O1; activation energy 286 kJ/mol, ΔE = -7 kJ/mol
6. C=C1CCC(=O)O1; activation energy 294 kJ/mol, ΔE = -93 kJ/mol
7. C=C=CC=C(O)O; activation energy 298 kJ/mol, ΔE = 79 kJ/mol
8. C=C=CC.O=C=O; activation energy 315 kJ/mol, ΔE = -25 kJ/mol